[1,2] shift of a group, calculated reaction energy (electronic energies, gas phase; closed-shell steps only; machine-learned potential)

(reaction energy; kcal/mol)
CN(C)C/C(O)=C\[N+](=O)[O-]>>CN(C)C/C(O)=C\ON=O  6.1 ± 0.7
CCCC1CSCS1>>[CH2-][S+]1SCC1CCC  43.5 ± 0.6
CCCC(F)P>>CCCC=[PH2]F  2.4 ± 0.4
C/C(O)=C/F>>CC(F)[C]O  42.7 ± 0.3
CC1=NOC(Br)S1>>CC1=NO[CH-][S+]1Br  19.8 ± 0.5
CCC1(C)NCC1=S>>CCC1(C)[C]SCN1  21.2 ± 0.6
NC1([O-])C=CC(=O)C(OC(F)(F)F)=C1>>NC1C(=O)C=CC([O-])=C1OC(F)(F)F  -9.9 ± 1.0
O=[N+]([O-])/C=C(\O)CS>>O=NO/C=C(\O)CS  9.0 ± 0.6
O=[N+]([O-])/C=C(\O)CCCl>>O=NO/C=C(\O)CCCl  9.3 ± 0.6
N#C[C@]1(Cl)SC[C@H]2C[C@H]21>>N#C[C-]1C2CC2C[S+]1Cl  20.4 ± 0.6
C#CC/C(O)=C/[N+](=O)[O-]>>C#CC/C(O)=C/ON=O  9.3 ± 0.6
CSC(C)(F)SC>>CS[S+](C)[C-](C)F  43.9 ± 0.5